CC(=O)OCCC#N with 5 partners: lowest calculated barriers found (gas phase, electronic energies; reactants and products apart; ±3 kJ/mol)

| partner | products | barrier (kJ/mol) | reaction energy (kJ/mol) |
|---|---|---|---|
| formic acid | CC(=O)OCCC(=N)OC=O | 90 | -6 |
| methylamine | CNC(C)=O.N#CCCO | 144 | -12 |
| dimethylamine | CN(C)C(C)(O)OCCC#N | 144 | 5 |
| hydroxylamine | CC(=O)NO.N#CCCO | 146 | 4 |
| nitrone | C=[N+]([CH2-])OC(C)=O.N#CCCO | 228 | 169 |